Calculated reactions (gas phase, no zero-point energy; relative to the pair in contact; ±0.6 kcal/mol)

Sc1ccco1.[Br-]
* [O-]/C(S)=C\C=C\Br, barrier 44.0 kcal/mol
* Brc1ccco1.[SH-], barrier 56.4 kcal/mol
* O/C=C\C=C(/[S-])Br, barrier 57.9 kcal/mol
* C=C=CC(=O)S.[Br-], barrier 61.9 kcal/mol

---

O=Cc1ccc(C(F)(F)F)cc1.[OH-]
* O.[O-]/C=C1/C=C=C(C(F)(F)F)C=C1, barrier 7.4 kcal/mol

---

C=C[O-].O=CCF
* C=CO.[O-]/C=C\F, barrier 9.3 kcal/mol
* CC=O.[O-]/C=C\F, barrier 18.5 kcal/mol
* C=COCC([O-])F, barrier 18.6 kcal/mol
* C=C=O.C=CO.[F-], barrier 33.2 kcal/mol
* C=COC(O)[CH-]F, barrier 50.7 kcal/mol

---

CP(C)c1ccco1.[NH4+]
* C[PH](C)=C1C=CC=[O+]1.N, barrier 1.9 kcal/mol
* CP(C)C1=[O+]CC=C1.N, barrier 21.6 kcal/mol

---

CS(=O)(=O)c1ccco1.[CH2-]C#N
* C=S(=O)([O-])c1ccco1.CC#N, barrier 8.1 kcal/mol
* CS(=O)([O-])=C1OC=CC1CC#N, barrier 10.8 kcal/mol
* CC#N.CS(=O)(=O)c1cc[c-]o1, barrier 11.2 kcal/mol
* CC#N.CS(=O)(=O)c1[c-]cco1, barrier 13.8 kcal/mol
* CC#N.CS(=O)([O-])=C1C=C=CO1, barrier 14.7 kcal/mol
* CS(=O)([O-])(CC#N)c1ccco1, barrier 26.6 kcal/mol

---

CC(=O)c1ccco1.[Br-]
* CC(=O)/C([O-])=C/C=C/Br, barrier 50.7 kcal/mol
* C/C([O-])=C(Br)/C=C\C=O, barrier 68.8 kcal/mol
* CC1([O-])C=CO/C1=C\Br, barrier 110.3 kcal/mol